Computed reactions, easiest found (electronic energies, gas phase; reactants and products apart; closed-shell steps only; machine-learned potential)

product, barrier, reaction energy (kcal/mol)

O=C=C(Cl)[C@@H]1C[C@@H]1O
O=CC/C=C(/Cl)C=O	33 ± 1	-23 ± 1
C=C/C=C(/Cl)C(=O)O	40 ± 1	-39 ± 1
O=C1C(Cl)=CCC1O	45 ± 1	-39 ± 1  ([1,3] shift of a group)
OC1=C(Cl)[C@@H]2C[C@@H]2O1	46 ± 1	-11 ± 1
O=C1O[C@H]2C[C@H]2[C@@H]1Cl	51 ± 1	-33 ± 1


C=C=C(F)OCCC
C=CC.C=CC(=O)F	36 ± 1	-26 ± 1  (loss of propene)


C=C(C)OC(C)(C=O)C(=O)P
C=C(C=O)C(=O)P.CC(C)=O	40 ± 1	0 ± 1  (loss of acetone)
C=C(C)OC(C)(C=O)C(O)=P	52 ± 1	8 ± 1  ([1,3] hydrogen shift)
C=C(C)O[C@@]1(C)C(=P)O[C@@H]1O	53 ± 1	13 ± 1
C=C1CO[C@@H](P)[C@](C)(C=O)O1	65 ± 1	5 ± 1
C=C(C)OC1(C)COPC1=O	72 ± 1	-14 ± 1


C[C@@H]1CCNC[C@@]1(N)O
CC1CCNCC1=O.N	49 ± 1	10 ± 1  (loss of ammonia)
CC1CCNCC1=N.O	52 ± 1	14 ± 1  (loss of water)
CCCCNCC(N)=O	80 ± 1	-4 ± 1
CC1CCNC=C1O.N	86 ± 1	19 ± 1  (loss of ammonia)
C[C-]1CCNCC1([NH3+])O	86 ± 1	83 ± 1  ([1,3] hydrogen shift)
CCCCNCC(=N)O	97 ± 1	8 ± 1
CNCCC(C)C(=N)O	101 ± 1	9 ± 1
C=NCC(N)(O)C(C)C	112 ± 1	16 ± 1


CC1CNCC(=O)C1=O
C=NCC(=O)/C(O)=C/C	47 ± 1	13 ± 1
C=C(O)C(=O)C(C)C=N	62 ± 1	6 ± 1
C[C@@H]1CN2C[C@@]2(O)C1=O	62 ± 1	13 ± 1
C/C=C/NCC(=O)C=O	64 ± 1	16 ± 1
C[C@@H]1CN2CC(=O)[C@@]12O	74 ± 1	31 ± 1
C=NCC(C)C(=O)C=O	81 ± 1	16 ± 1


N[C@@H](O)C1=NC[Si@H](N)OC1=S
N.N[SiH]1CN=C(C=O)C(=S)O1	39 ± 1	16 ± 1  (loss of ammonia)
N=CC1=NC[SiH](N)OC1=S.O	61 ± 1	15 ± 1  (loss of water)
N.N[SiH]1C=N/C(=C/O)C(=S)O1	64 ± 1	7 ± 1  (loss of ammonia)


NC(O)C[SiH3].OC12[N+]#S1=C2[S-]
O[C@@H](C[SiH3])N[C@]1(O)NSC1=S	32 ± 1	-19 ± 1
NC(O)C[SiH2]S12=NC1(O)C=2S	35 ± 1	-6 ± 1  (addition)
N[C@@H](O)C[SiH2]N1[S+]2[C-](S)[C@@]12O	41 ± 1	-32 ± 1  (addition)
NC(O)C[SiH2]N1[S+]2[C-](S)C12O	41 ± 1	-34 ± 1  (addition)


C=CSC#COC
C#C.COC=C=S	56 ± 1	25 ± 1  (loss of acetylene)
C=C[S+]=C=C(C)[O-]	61 ± 1	-7 ± 1  ([1,2] shift of a group)


B[C@@H]1C(=O)[C@H]1C(C)C
B=CC(C=O)C(C)C	17 ± 1	6 ± 1
B/C=C/C(C)C.[C-]#[O+]	18 ± 1	-15 ± 1  (retro-[2+1] cycloaddition)
BOC1=CC1C(C)C	24 ± 1	0 ± 1  ([1,3] shift of a group)
B=CC(=O)CC(C)C	30 ± 1	-6 ± 1
B/C=C/C(=O)C(C)C	42 ± 1	-18 ± 1
[BH3-]/C=C(\C#[O+])C(C)C	47 ± 1	12 ± 1
B/C=C(\C=O)C(C)C	51 ± 1	-15 ± 1


C=C(N)C(N)CCS
C[C@@]1(N)SCC[C@@H]1N	29 ± 1	-17 ± 1
C[C@@]1(N)N[C@H]1CCS	64 ± 1	12 ± 1
CC(=N)C(N)CCS	64 ± 1	-3 ± 1  ([1,3] hydrogen shift)
C=CC(N)C(=C)N.S	72 ± 1	21 ± 1  (loss of hydrogen sulfide)
[CH-]=C([NH3+])C(N)CCS	73 ± 1	65 ± 1  ([1,3] hydrogen shift)
C=C([NH3+])[C-](N)CCS	82 ± 1	54 ± 1  ([1,3] hydrogen shift)


C[C@@H]1C[C@@H]2NN2C1
CC1CC=[NH+][N-]C1	44 ± 2	-5 ± 1  (ring opening)


N=NCCCO.NCC1CC1=O
NC/C=C1\CNN(CCCO)O1	25 ± 2	-12 ± 1